[1,5] shift of a group, calculated (gas phase, no zero-point energy; closed-shell steps only; machine-learned potential)

barrier, reaction energy in kcal/mol
C#C/C(O)=C(/C)CC(=C)OC | C=C(C=C=C(O)C(=C)C)OC | 58.4 ± 0.5 | -3.3 ± 0.5
NC1N=NC(Cl)=N1 | Nn1cnnc1Cl | 64.6 ± 0.5 | 2.5 ± 0.5
O=[N+]([O-])/C=C\O[N+](=O)[O-] | O=C/C=[N+](/[O-])O[N+](=O)[O-] | 19.0 ± 0.8 | 5.4 ± 0.6
CC1=CN=CC1C | CC1=CC(C)N=C1 | 41.2 ± 0.5 | -3.4 ± 0.5
OC/C=C\c1ccc(F)cc1 | C=C/C=C1/C=CC(F)=CC1O | 65.5 ± 0.8 | 23.9 ± 0.8
CC(=O)C/C=C/S(C)=O | [CH2-]/C=C/[S+](C)OC(C)=O | 64.4 ± 0.6 | 9.5 ± 0.7
C=C/C=C\ON=O | O=C/C=C\CN=O | 17.5 ± 2.1 | -9.8 ± 0.5
NC1N=NC(Cl)=N1 | Nn1cnc(Cl)n1 | 48.1 ± 0.6 | -8.0 ± 0.5
CC(/N=N\C#N)=N/C(=O)O | C/C(N=C=O)=N/N(O)C#N | 52.6 ± 0.7 | 23.2 ± 0.7
CC1=C(CS)C(=S)SC1 | C=C(C)C(CS)=C1SS1 | 53.5 ± 0.7 | 35.7 ± 0.6
C=NC1=C(CN)CC1 | C=C1CC/C1=N/CN | 39.0 ± 0.6 | -1.7 ± 0.6
N#Cc1ccc(/C=C\CCl)cc1 | C=C/C=C1/C=CC(C#N)=CC1Cl | 50.5 ± 0.8 | 26.6 ± 0.8